Easiest reactions found, calculated (gas phase, electronic energies; products apart; machine-learned potential)

C=CC(O)(O)CC
1. C=CC(=O)CC.O; activation energy 43.6 ± 0.3 kcal/mol; ΔE 5.8 ± 0.3 kcal/mol
2. C=C.CC=C(O)O; activation energy 63.1 ± 0.3 kcal/mol; ΔE 25.8 ± 0.3 kcal/mol
3. CC[C@]1(O)O[C@H]1C; activation energy 68.5 ± 0.3 kcal/mol; ΔE 9.5 ± 0.3 kcal/mol
4. C=C/C(O)=C/C.O; activation energy 70.8 ± 0.3 kcal/mol; ΔE 14.4 ± 0.3 kcal/mol
5. CC1CCC1(O)O; activation energy 74.9 ± 2.0 kcal/mol; ΔE 0.8 ± 0.3 kcal/mol
6. C=C=C(O)CC.O; activation energy 75.2 ± 0.3 kcal/mol; ΔE 31.7 ± 0.3 kcal/mol
7. C=C.CCC(=O)O; activation energy 77.6 ± 0.3 kcal/mol; ΔE -0.9 ± 0.3 kcal/mol
8. C=CC(=O)O.CC; activation energy 81.8 ± 0.3 kcal/mol; ΔE -2.6 ± 0.3 kcal/mol
C=C(COC#CCl)C1=CC1N
1. C=C(CC(Cl)=C=O)C1=CC1N; activation energy 18.0 ± 0.8 kcal/mol; ΔE -43.1 ± 0.8 kcal/mol
2. C/C(COC#CCl)=C1C=C/1N; activation energy 65.7 ± 0.8 kcal/mol; ΔE -3.8 ± 0.8 kcal/mol
3. C=C(C=N)C(=C)COC#CCl; activation energy 71.9 ± 0.8 kcal/mol; ΔE -34.8 ± 0.8 kcal/mol
OCC#CSN=S
1. N#SSC#CCO; activation energy 26.2 ± 2.1 kcal/mol; ΔE -6.3 ± 2.1 kcal/mol